Easiest reactions found, calculated (electronic energies, gas phase; products apart; closed-shell steps only; ±0.7 kcal/mol)

From COCN1C(C)=NC1C

| product | reaction energy (kcal/mol) | barrier (kcal/mol) | kind |
|---|---|---|---|
| C/C=N/C(C)=N/COC | -5 | 29 | ring opening |
| C=CN(COC)C(C)=N | -7 | 77 |  |

From CNC1(C)CCCCC1=O

| product | reaction energy (kcal/mol) | barrier (kcal/mol) | kind |
|---|---|---|---|
| CN1[C@@]2(C)CCCC[C@@]12O | 20 | 65 |  |
| C[NH2+]C1(C)[CH-]CCCC1=O | 63 | 66 | [1,3] hydrogen shift |
| CCCC/C(C)=N\C.[C-]#[O+] | 18 | 94 | loss of carbon monoxide |
| CNC(C)CCCC=C=O | 28 | 94 |  |

From F[C@]12OC[C@H](CS1)O2

| product | reaction energy (kcal/mol) | barrier (kcal/mol) | kind |
|---|---|---|---|
| O=C(F)OCC1CS1 | -10 | 58 |  |
| FC(=S)OC1COC1 | 25 | 95 |  |